Calculated reaction energies (electronic energies, gas phase; reactants and products apart; closed-shell steps only)

product, reaction energy (kcal/mol)

From N=C1O[Si@@H](O)O[C@H]1N
N=CC(=N)O[SiH](O)O	+0.2 ± 0.6
N#CC(N)O[SiH](O)O	+2.2 ± 0.6

* * *

From C[C@@H]1[C@@H]2C=NC[C@]12N
C[C@@H]1C=CN2C[C@]12N	+7.8 ± 0.6  ([1,3] shift of a group)
C[C@@H]1C=CN=C[C@@H]1N	-6.2 ± 0.6
C=CC1(N)C=CNC1	+1.7 ± 0.6
C=N/C=C\C(N)=C/C	+7.2 ± 0.6
C/N=C\[C@@H]1C(=N)[C@@H]1C	+30.7 ± 0.6

* * *

From C=C=C(N)O.N=C/C(S)=C\O
C=CC(=N)O.N=C/C(S)=C\O	-30.2 ± 0.8
C=C(C(N)=O)[C@@H](O)[C@@H](S)C=N	-52.7 ± 0.8  (addition)

* * *

From CC(F)(CN)CC#N
C/C(=C/C#N)CN.F	+15.5 ± 0.6  (loss of hydrogen fluoride)
C=C(CN)CC#N.F	+20.3 ± 0.6  (loss of hydrogen fluoride)
CC1(F)CNC(=N)C1	-4.2 ± 0.6
C/C(F)=C\N.C=C=N	+53.1 ± 0.6
C=C(F)CN.C=C=N	+55.1 ± 0.6
C/C(F)=C/N.C=C=N	+50.0 ± 0.6
CC1(F)C[C]NNC1	+59.0 ± 0.6
C[C@@]1(F)CC(=N)[C@@H]1N	+21.1 ± 0.6
C=N.CC(F)CC#N	+27.1 ± 0.6

* * *

From C#CC(=N\CC)/C(O)=C/F
C=C=C(/N=C\C)/C(O)=C/F	+5.2 ± 0.7  ([1,5] hydrogen shift)
C=C=C=NCC.O=C=CF	+47.1 ± 0.7
C#C[C-](/[NH+]=C/C)/C(O)=C/F	+23.8 ± 0.7  ([1,2] hydrogen shift)
C=C1CCN=C1/C(O)=C/F	-32.1 ± 0.7
C#C/C(=C(\O)CF)N1CC1	+20.8 ± 0.7

* * *

From CCC(C)/N=C/NO
CCC(C)N/C=N/O	-4.6 ± 0.6  ([1,3] hydrogen shift)
C/C=N\CNO.C=C	+38.4 ± 0.6  (loss of ethylene)
CCC(C)N=C=N.O	-26.1 ± 0.6  (loss of water)
C.CC/C=N/C=N\O	+14.6 ± 0.6  (loss of methane)

* * *

From CC1=C[C@@H]2CC[C@@]1(C)C2
C=C.CC1=C(C)CC=C1	+30.0 ± 0.4  (retro-[4+2] cycloaddition)
C=C1C=CCC1(C)CC	+5.9 ± 0.4
C=CC1CC(C)=C(C)C1	+8.8 ± 0.4
C[C@@]12CC[C@H]3C[C@]1(C)[C@H]32	+22.1 ± 0.4
C=C1CC(CC)C=C1C	+4.0 ± 0.4

* * *

From CCCC(NC)P(C)OC
C=PC(CCC)NC.CO	+39.6 ± 0.7  (loss of methanol)
C=O.CCCC(NC)PC	+30.6 ± 0.7  (loss of formaldehyde)